Lowest calculated barriers found (gas phase, electronic energies; reactants and products apart; closed-shell steps only)

# CN1C=CNC(CO)=C1

| product | reaction energy (kcal/mol) | barrier (kcal/mol) | kind |
|---|---|---|---|
| C[N+]1=CC(CO)N=C[CH-]1 | 10 ± 1 | 68 ± 1 |  |
| C[N+]1=CCN=C(CO)[CH-]1 | 10 ± 1 | 78 ± 2 | [1,2] hydrogen shift |
| C#CCO.C/N=C/C=N | 47 ± 1 | 80 ± 1 | retro-[4+2] cycloaddition |
| CN1[C@H]2/C(=C/O)NC[C@H]21 | 10 ± 1 | 90 ± 1 |  |

* * *

# CC1NSN1C.CC=C1CNC1

| product | reaction energy (kcal/mol) | barrier (kcal/mol) | kind |
|---|---|---|---|
| CCC1(CC2NSN2C)CNC1 | -23 ± 1 | 94 ± 1 | addition |

* * *

# NC1OCC(O)=C1F

| product | reaction energy (kcal/mol) | barrier (kcal/mol) | kind |
|---|---|---|---|
| N[C]/C(F)=C(/O)CO | 25 ± 1 | 43 ± 1 |  |
| N=C/C(F)=C(/O)CO | 2 ± 1 | 49 ± 1 |  |
| N.O=C1COC=C1F | 6 ± 1 | 64 ± 1 | loss of ammonia |
| N.Oc1cocc1F | 9 ± 1 | 65 ± 1 | loss of ammonia |
| C=C(O)C(F)C(N)=O | -26 ± 1 | 66 ± 2 |  |
| N[C@H]1OCC(=O)[C@@H]1F | -9 ± 1 | 75 ± 1 |  |
| NC1(O)COC=C1F | 3 ± 1 | 75 ± 1 | [1,3] shift of a group |
| N=COC/C(O)=C/F | 4 ± 1 | 75 ± 1 |  |
| O[C@H]1CO[C@@H]2N[C@]12F | 15 ± 1 | 85 ± 1 |  |
| COC(N)C(F)=C=O | 24 ± 1 | 106 ± 2 |  |